Loss of chloromethane: 10 computed examples (gas phase, electronic energies; products apart; closed-shell steps only)

(barrier, reaction energy; kcal/mol)
- O=C(CCl)NCC(F)(F)F → CCl.O=C=NCC(F)(F)F: 89.5 ± 0.7, 19.9 ± 0.7
- CC/C(=C/O)SCCl → CCC(=S)C=O.CCl: 59.4 ± 0.6, 14.9 ± 0.6
- N#CCNC(=O)CCl → CCl.N#CCN=C=O: 89.5 ± 0.6, 20.2 ± 0.6
- CC(=O)NCCCl → C=NC(C)=O.CCl: 107.1 ± 0.5, 34.9 ± 0.5
- Nc1ccc(CNC(=O)CCl)cc1 → CCl.Nc1ccc(CN=C=O)cc1: 88.7 ± 0.9, 18.8 ± 0.9
- CCOC(O)CCl → CCOC=O.CCl: 85.5 ± 0.5, 1.7 ± 0.5
- O=C(Cc1ccncc1)NCCCl → C=NC(=O)Cc1ccncc1.CCl: 108.6 ± 0.9, 35.8 ± 0.9
- CNC(=O)CCl → CCl.CN=C=O: 88.3 ± 0.4, 18.4 ± 0.4
- COC(=O)CC(=O)NCCCl → C=NC(=O)CC(=O)OC.CCl: 109.9 ± 0.8, 36.4 ± 0.8
- O=C(CCl)NCC1CO1 → CCl.O=C=NCC1CO1: 90.4 ± 0.6, 19.0 ± 0.6